C=CC(N)=O with 13 partners: lowest calculated barriers found (gas phase, electronic energies; relative to separate molecules; closed-shell steps only; ±0.6 kcal/mol)

| partner | products | barrier (kcal/mol) | reaction energy (kcal/mol) |
|---|---|---|---|
| ozone | NC(=O)C1COOO1 | 3 | -56 |
| methylenetrimethylphosphorane | CP1(C)(C)CCC=C(N)O1 | 4 | -25 |
| formonitrile oxide | NC(=O)C1CC=NO1 | 9 | -48 |
| hydrogen chloride | N/C(O)=C/CCl | 10 | 3 |
| hydroxyborane | CC(BO)C(N)=O | 12 | -35 |
| 2-methoxybutadiene | COC1=CCC(C(N)=O)CC1 | 20 | -44 |
| acetic acid | C=CC(=N)OC(C)(O)O | 23 | 10 |
| vinyl alcohol | NC(=O)CCCC=O | 23 | -33 |
| aniline | NC(=O)[C@H]1C[C@@H]2C=C[C@H]1C=C2N | 29 | 2 |
| silane | C/C=C(/N)O[SiH3] | 31 | -29 |
| hydroxylamine | C=CC(N)(O)ON | 35 | 2 |
| imidazole | C=CC(N)(O)n1ccnc1 | 42 | 5 |
| trimethylamine | CN(C)CC/C=C(/N)O | 59 | 0 |